Isomers, calculated energies in kcal/mol (gas phase, electronic energies; best shapes found; from a machine-learned potential, ±0.6 kcal/mol)

S=CC1CNSCN1  0
NCS/N=C/C=C\S  0
C1NSCC2CN2S1  17
NCSN1CC1C=S  24
C=[N+](/C=C/[S-])SCN  33

CC(=O)[C@@H]1C[C@]1(C)Br  0
CC1=C[C@](C)(Br)[C@H]1O  9
C=C1C[C@](C)(Br)[C@H]1O  11
C[C@]12C[C@](C)(Br)[C@H]1O2  21